Calculated relative energies of isomers, kJ/mol (gas phase, electronic energies; best shapes found; from a machine-learned potential)

NC1=CNC(=O)[C@@H]2CCC[C@H]12 < CC[C@H]1[C@H]2C(=O)NC=C(N)[C@@H]12 < CCCC1CC(=N)C=NC1=O < CCCC1C=C(N)C=NC1=O < CCC/C=C/C(N)=C\N=C=O < CCC[C@@]12C=C(N)C=N[C@@H]1O2
0, 78 ± 3, 87 ± 3, 92 ± 3, 108 ± 3, 184 ± 3

---

NC1=CCSC1(N)CO < N=C1CCSC1(N)CO < NC1=C(CO)SCC1N < N=C(CO)C1(N)CCS1 < N=C(CO)/C(N)=C\CS < N=C=CCSC(N)CO < NC1=CCSC1([NH3+])[CH-]O
0, 4 ± 3, 24 ± 3, 63 ± 3, 82 ± 3, 131 ± 3, 290 ± 3

---

O=C1CCCOCC1 < C=CC(=O)CCCO < OC1=CCOCCC1 < C=C/C(O)=C/CCO < C=C=C(O)CCCO
0, 35 ± 1, 46 ± 1, 55 ± 1, 143 ± 1

---

C[C@H]1[C@@H](C)N2CCC[C@H]1S2 < CCCN/C(C)=C(/C)C=S < CCCN1SC=C(C)C1C < CC/C=N/[C@@H](C)[C@@H](C)C=S < CCC/N=C(/C)C(C)C=S < CCCN1[SH+]C=C(C)[C-]1C
0, 13 ± 3, 52 ± 3, 61 ± 3, 69 ± 3, 257 ± 3